Computed activation energies (electronic energies, gas phase; relative to separate molecules; closed-shell steps only; from a machine-learned potential)

reaction, barrier (kcal/mol)
C=NSC(P)(C#N)SCOC >> COCSC(P)=C=NCN=S  42.3 ± 0.8
C=NSC(P)(C#N)SCOC >> C=NS.COCSC(=P)C#N  60.3 ± 2.2
C=NSC(P)(C#N)SCOC >> C=NC(P)(C#N)SSCOC  65.6 ± 0.8
C=NSC(P)(C#N)SCOC >> C=NSC1(SCOC)PC1=N  74.9 ± 0.8
CC#CC(O)=S.O=C=C(F)CN1OS1 >> CC(=C=C(O)S)C(C(F)=C=O)N1OS1  59.4 ± 1.0
CCC(SC)/C(=C/N)SC=O >> C=S.CC/C=C(\CN)SC=O  48.5 ± 0.8
CCC(SC)/C(=C/N)SC=O >> C=O.CCC(SC)C(=S)C=N  62.4 ± 0.9
CCC(SC)/C(=C/N)SC=O >> CC[C@@H](SC)[C@H](C=N)SC=O  65.2 ± 0.8
CCC(SC)/C(=C/N)SC=O >> CC/C(SC)=C1\S[C@@H](O)[C@@H]1N  71.1 ± 2.1
CCC(SC)/C(=C/N)SC=O >> CCC(/C=C/N)SC.O=C=S  81.4 ± 0.9
CC(C)C/N=N\N >> CC(C)CN.N#N  50.6 ± 2.1
CC(C)C/N=N\N >> C=NN=N.CCC  75.8 ± 0.5
C=C(N)C(CC)/N=N/C >> C=C=N.CC/C=N/NC  51.8 ± 0.7
C=C(N)C(CC)/N=N/C >> C=C1NN(C)NC1CC  58.0 ± 2.1
C=C(N)C(CC)/N=N/C >> CCC1NN(C)CC1=N  63.8 ± 2.1
C=C(N)C(CC)/N=N/C >> C=C(N)/C(CC)=N\NC  66.0 ± 0.6
C=C(N)C(CC)/N=N/C >> CCC(/N=N/C)C(C)=N  66.3 ± 0.6
C=C(N)C(CC)/N=N/C >> C=C(N)/C(CC)=N/NC  68.4 ± 0.7
C=C(N)C(CC)/N=N/C >> C#CN.CC/C=N/NC  71.3 ± 0.6
C=C(S)/C(C)=N\C(Cl)=C\C >> C=C1SC(Cl)(CC)N=C1C  28.7 ± 0.7